Lowest calculated barriers found (gas phase, electronic energies; products in contact; from a machine-learned potential, ±0.3 kcal/mol)

From C=C([O-])CCOC

| product | reaction energy (kcal/mol) | barrier (kcal/mol) |
|---|---|---|
| C=C1CCO1.C[O-] | 40.0 | 43.8 |
| [CH2-]OCCC(C)=O | 36.8 | 43.8 |
| C=C(O)[CH-]COC | 24.4 | 48.6 |
| [CH-]=C(O)CCOC | 41.6 | 62.0 |
| C=C(CC[O-])OC | 20.2 | 72.8 |